Reactions found by calculation (gas phase, electronic energies; relative to the pair in contact; products in contact; machine-learned potential, ±0.6 kcal/mol)

C=C[O-:2].NCS(=O)(=O)[CH3:1] → C=C[OH:2].NCS(=O)([O-])=[CH2:1] (hydrogen transfer between molecules): broken C1-H3; formed H3-O2; activation energy 11 kcal/mol, energy change 9 kcal/mol

C=C[O-:4].C[S:3](=O)(=O)[CH2:1][NH2:2] → C=C[O:4][CH2:1][S:3](C)(=O)([O-])[NH2:2] (two become one): broken C1-N2; formed C1-O4, N2-S3; activation energy 62 kcal/mol, energy change 51 kcal/mol

C=C[O-:3].NC[S:1](=O)(=O)[CH3:2] → C=C[O:3][CH3:2].NC[S:1](=O)[O-] (substitution at carbon): broken S1-C2; formed C2-O3; activation energy 63 kcal/mol, energy change 3 kcal/mol


CC(=O)[O-:2].NC[SH:1] → CC(=O)[OH:2].NC[S-:1] (hydrogen transfer between molecules): broken S1-H3; formed H3-O2; activation energy 3 kcal/mol, energy change 2 kcal/mol

CC(=O)[O-:4].[CH2:1]([SH:2])[NH2:3] → CC(=O)[OH:4].[CH2:1]=[NH:3].[SH-:2] (loss of acetic acid): broken C1-S2, N3-H5; formed H5-O4; activation energy 21 kcal/mol, energy change 15 kcal/mol

CC(=O)[O-:3].N[CH2:1][SH:2] → CC(=O)[O:3][CH2:1]N.[SH-:2] (substitution at carbon): broken C1-S2; formed C1-O3; activation energy 31 kcal/mol, energy change 10 kcal/mol